Computed reactions and their energies (gas phase, no zero-point energy; products apart; closed-shell steps only; ±0.5 kcal/mol)

O=C(O)[C@H](C[C@H]1CO1)c1ccco1
  CC(=O)CC(C(=O)O)c1ccco1   energy change -27.7 kcal/mol
  O=C(O)C(/C=C/CO)c1ccco1   energy change -8.2 kcal/mol
  O=C=O.c1coc(CCC2CO2)c1   energy change -6.2 kcal/mol